Computed reactions and their energies (electronic energies, gas phase; reactants and products apart; closed-shell steps only; from a machine-learned potential, ±0.8 kcal/mol)

From OCc1ccc(B(O)O)cc1

| product | reaction energy (kcal/mol) | kind |
|---|---|---|
| OCC1=CCC2(C=C1)OB2O | 62.7 |  |
| C=O.OB(O)c1ccccc1 | 19.6 | loss of formaldehyde |


From NC(CO)NS.S=C1ON2SC12

| product | reaction energy (kcal/mol) | kind |
|---|---|---|
| N[C@H](CO)NS[C@@]1(S)ON2S[C@@H]21 | -13.2 | addition |